Computed reactions and their energies (gas phase, no zero-point energy; products apart; machine-learned potential, ±0.5 kcal/mol)

reaction, reaction energy (kcal/mol)
O=C1OC(Cl)(Br)O1 -> O=C(Cl)Br.O=C=O | -31